Lowest calculated barriers found (gas phase, no zero-point energy; reactants and products apart; closed-shell steps only; machine-learned potential, ±0.6 kcal/mol)

# C=C(N)C=C=N.CC([SiH3])ON
1. CC(ON)[SiH2]C/C(N)=C\C=N; ΔE -42.2 kcal/mol, barrier 28.0 kcal/mol
2. C/C(N)=C/C(=N)[SiH2]C(C)ON; ΔE -44.9 kcal/mol, barrier 42.4 kcal/mol
3. CC(ON)[SiH2]C/C(N)=C/C=N; ΔE -39.7 kcal/mol, barrier 42.9 kcal/mol
4. C/C(N)=C\C(=N)CC([SiH3])ON; ΔE -33.1 kcal/mol, barrier 54.5 kcal/mol

# C#CCCC#[N+]C(C)(C)C
1. CC(C)(C)N1[C@H]2[C+]3CC[C@@]321; ΔE +60.1 kcal/mol, barrier 74.5 kcal/mol

# S=C1CCC1CCl
1. C=C=S.C=CCCl; ΔE +27.4 kcal/mol, barrier 53.4 kcal/mol
2. SC1=C(CCl)CC1; ΔE +5.0 kcal/mol, barrier 54.6 kcal/mol
3. SC1=CCC1CCl; ΔE +5.7 kcal/mol, barrier 59.6 kcal/mol
4. S=CCC/C=C/Cl; ΔE +3.2 kcal/mol, barrier 66.9 kcal/mol
5. S=C1CCCC1Cl; ΔE -17.5 kcal/mol, barrier 69.6 kcal/mol